Ring closure (ring of 4): 12 computed examples (gas phase, electronic energies; closed-shell steps only; ±2 kJ/mol)

(barrier; kJ/mol)
C=C(SC)C(=C)C(N)=O | CSC1=C(C(N)=O)CC1 | 158
C=C(N=C=O)/N=C/C | C/C=N/C1=NC(=O)C1 | 174
C=C/C=C(\O)C(=C)Br | C=CC1CC(Br)=C1O | 166
CS/C(C)=C(C)/N=C\O | CS[C@@]1(C)C(C)=N[C@H]1O | 214
C=C/N=C(/C)C(O)OC | CO[C@@H](O)[C@@]1(C)CC=N1 | 161
C=C/C=C(\O)C(=C)Br | C=C(Br)C1(O)C=CC1 | 220
C=C(N=C=O)/N=C/C | CC1CC(N=C=O)=N1 | 153
CC(=C/N)/N=C/O | CC1=N[C@@H](O)[C@H]1N | 199
C/C=C(/O)C(C)=N | CC1=C(O)C(C)N1 | 253
C=C/C=C1\CPC[SiH]1C | C[Si@@H]1CPC[C@]12C=CC2 | 222
CB/C=C/C(C)=N | CBC1C=C(C)N1 | 237
C1=CC=CC=CN=1 | C1=CC2C=CC2=N1 | 175